[R]C=CC#N with dimethylborane (addition): computed barriers against R (gas phase, electronic energies; relative to separate molecules; lowest routes found; machine-learned potential, ±0.7 kcal/mol)

R = dihydroxyboryl: CBC.N#C/C=C/B(O)O → CB(C)/N=C\C=C\B(O)O

| R | barrier (kcal/mol) | reaction energy (kcal/mol) |
|---|---|---|
| H | 9 | -38 |
| tert-butyl | 11 | -38 |
| acetyl | 12 | -40 |
| dihydroxyboryl | 13 | -36 |
| carboxymethyl | 12 | -38 |